Lowest calculated barriers found (electronic energies, gas phase; relative to separate molecules; ±0.7 kcal/mol)

{"reactant": "C/C=C\\CCl.S", "reactions_kcal_mol": [{"product": "CCC(S)CCl", "reaction_energy": -22.1, "barrier": 50.9, "type": "addition"}, {"product": "CC(S)CCCl", "reaction_energy": -22.8, "barrier": 52.4, "type": "addition"}]}
{"reactant": "C#N.C=C/C=C/CC(=O)O", "reactions_kcal_mol": [{"product": "O=C(O)CC1C=CCN=C1", "reaction_energy": -22.7, "barrier": 28.2, "type": "[4+2] cycloaddition"}, {"product": "N#CC/C=C\\CCC(=O)O", "reaction_energy": -25.3, "barrier": 34.8, "type": "addition"}, {"product": "C/C=C\\C(C#N)CC(=O)O", "reaction_energy": -26.2, "barrier": 35.1, "type": "addition"}, {"product": "C=CC(C=N)/C=C/C(=O)O", "reaction_energy": -4.7, "barrier": 35.4, "type": "addition"}, {"product": "N=CCC=C=CCC(=O)O", "reaction_energy": 6.0, "barrier": 45.4, "type": "addition"}, {"product": "C/C=C/C(C#N)CC(=O)O", "reaction_energy": -27.0, "barrier": 58.9, "type": "addition"}]}